Computed reactions and their energies (gas phase, electronic energies; products apart; closed-shell steps only; machine-learned potential)

Reactions of C=C1N=C=C(C#N)CO1
  C=C(C#N)C#N.C=C=O   ΔE = -27.6 ± 0.6 kcal/mol  (retro-[4+2] cycloaddition)
  N#CC12[C]N=C(C1)OC2   ΔE = 37.2 ± 0.6 kcal/mol  (ring closure (ring of 5))
Reactions of CCCNC(N)=C=S
  CC/C=[NH+]/C(N)=C/[S-]   ΔE = 0.3 ± 0.6 kcal/mol  ([1,4] hydrogen shift)
  CCC/N=C(\N)[C]S   ΔE = 23.8 ± 0.6 kcal/mol  ([1,4] hydrogen shift)
  CCC/N=C(\N)C=S   ΔE = -23.1 ± 0.6 kcal/mol  ([1,3] hydrogen shift)
  C[C@H]1CN[C@@]2(N)S[C@@H]12   ΔE = -29.3 ± 0.6 kcal/mol
  CCCNC(=N)C=S   ΔE = -21.9 ± 0.6 kcal/mol  ([1,3] hydrogen shift)
  CCC=N.NC#CS   ΔE = 25.9 ± 0.6 kcal/mol
Reactions of C=C(CC#CNN)OF
  C=C([O-])CC#C[NH+]=N.F   ΔE = -28.7 ± 2.1 kcal/mol  (loss of hydrogen fluoride)
  NNC#CCC(=O)CF   ΔE = -84.8 ± 0.6 kcal/mol  ([1,3] shift of a group)
Reactions of N/C=N/C1=CCCN[SiH2]1
  N[C@H]1N=C2[SiH2]NCC[C@@H]21   ΔE = 18.4 ± 0.6 kcal/mol  (ring closure (ring of 4))
  N/C=N/[C-]1C=CC[NH2+][SiH2]1   ΔE = 45.8 ± 0.6 kcal/mol  (hydrogen shift)
  C=N[SiH2]C(=C\C)/N=C/N   ΔE = 20.4 ± 0.6 kcal/mol
Reactions of CC(C)(S)C#C/C=C\Cl
  CC1(C)SC1=C=CCCl   ΔE = 2.9 ± 0.6 kcal/mol
  CC1(C)S/C1=C/C=C\Cl   ΔE = -13.8 ± 0.6 kcal/mol
  CC1(S)CC1=C=CCCl   ΔE = 17.2 ± 0.6 kcal/mol
Reactions of C=C(NC)C(=O)OC
  C/N=C1\CC1(O)OC   ΔE = 52.0 ± 0.6 kcal/mol
  C/N=C(/C)C(=O)OC   ΔE = 2.8 ± 0.6 kcal/mol  ([1,3] hydrogen shift)
  C=O.CNC(C)=C=O   ΔE = 47.7 ± 0.6 kcal/mol  (loss of formaldehyde)
  C=C(NC)C1(O)CO1   ΔE = 29.2 ± 0.6 kcal/mol